Easiest reactions found, calculated (gas phase, no zero-point energy; products apart; machine-learned potential, ±0.7 kcal/mol)

From N#CNC(N)=S

| product | barrier (kcal/mol) | reaction energy (kcal/mol) | kind |
|---|---|---|---|
| N#CNC(=N)S | 42.0 | 15.5 | [1,3] hydrogen shift |
| N#CSC(=N)N | 46.8 | 8.2 | [1,3] shift of a group |
| N#C/N=C(/[NH3+])[S-] | 46.9 | 24.6 | [1,3] hydrogen shift |
| N=C=N.N=C=S | 53.4 | 20.9 |  |
| N#CN.N=C=S | 60.6 | 17.5 |  |
| Nc1ncns1 | 82.0 | -8.4 |  |
| N=C1N=C(N)S1 | 85.0 | 13.7 |  |

---

From CSNC(=S)NCC(C)=O

| product | barrier (kcal/mol) | reaction energy (kcal/mol) | kind |
|---|---|---|---|
| CSNC1=NCC(C)(O)S1 | 39.8 | 6.6 |  |
| CSN/C(S)=N\CC(C)=O | 43.7 | 17.5 | [1,3] hydrogen shift |
| CS/N=C(\[S-])[NH2+]CC(C)=O | 49.7 | 26.4 | [1,3] hydrogen shift |
| C=S.CC(=O)CNC(=N)S | 50.7 | 35.1 |  |
| CS[NH2+]/C([S-])=N/CC(C)=O | 53.8 | 34.5 | [1,3] hydrogen shift |
| CS/N=C1/NCC(C)(O)S1 | 58.4 | 6.1 |  |
| CSNC(=S)N/C=C(\C)O | 71.5 | 14.5 | [1,3] hydrogen shift |
| C=C(O)CNC(=S)NSC | 72.4 | 13.4 | [1,3] hydrogen shift |